Computed activation energies (gas phase, no zero-point energy; closed-shell steps only)

From COCC(=[NH2+])S
- COCC([NH3+])=S: barrier 222 ± 2 kJ/mol  ([1,3] hydrogen shift)
- COCC(=N)[SH2+]: barrier 245 ± 2 kJ/mol  ([1,3] hydrogen shift)
- CO/C=C(/[NH3+])S: barrier 305 ± 2 kJ/mol  ([1,3] hydrogen shift)
- SC1=[NH+]COC1.[H][H]: barrier 308 ± 2 kJ/mol  (loss of hydrogen)

* * *

From C=CCC(=[NH2+])COC
- COCC1=[NH+]C(C)C1: barrier 202 ± 2 kJ/mol
- COCC1=[NH+]CCC1: barrier 249 ± 2 kJ/mol
- [NH2+]=C1CCCCOC1: barrier 383 ± 2 kJ/mol

* * *

From [NH2+]=C(Cc1ccc(C(F)(F)F)cc1)C1CCC1
- FC(F)(F)C1=CCC2(C=C1)CC(C1CCC1)=[NH+]2: barrier 216 ± 5 kJ/mol

* * *

From C=CCC(=[NH2+])Cc1ccc(Cl)cc1
- C=CCC(=N)CC1=CCC(Cl)=C[CH+]1: barrier 246 ± 4 kJ/mol  (hydrogen shift)
- Clc1ccc(/C=C2/CCC[NH2+]2)cc1: barrier 250 ± 4 kJ/mol
- C=CCC#[NH+].Cc1ccc(Cl)cc1: barrier 389 ± 4 kJ/mol

* * *

From [NH2+]=CCCl
- ClC1C[NH2+]1: barrier 270 ± 1 kJ/mol
- CC(=[NH2+])Cl: barrier 307 ± 1 kJ/mol
- C=C=[NH2+].Cl: barrier 334 ± 1 kJ/mol  (loss of hydrogen chloride)
- [NH3+]/C=C/Cl: barrier 350 ± 1 kJ/mol  ([1,3] hydrogen shift)
- C#[NH+].CCl: barrier 424 ± 1 kJ/mol  (loss of chloromethane)

* * *

From CS(=O)CC(=[NH2+])[N+](=O)[O-]
- C[S+](O)CC(=N)[N+](=O)[O-]: barrier 1 ± 3 kJ/mol  ([1,5] hydrogen shift)
- C[S+]1CC(N)([N+](=O)[O-])O1: barrier 35 ± 3 kJ/mol  (ring closure (ring of 4))
- CS(=O)CC(=N)[N+](=O)O: barrier 79 ± 3 kJ/mol  ([1,4] hydrogen shift)
- CS(=O)/C=C(\N)[N+](=O)O: barrier 171 ± 3 kJ/mol  ([1,4] hydrogen shift)
- C=C(N)[N+](=O)O.C=S=O: barrier 181 ± 3 kJ/mol
- CS(=O)(=O)CC(N)=[N+]=O: barrier 183 ± 9 kJ/mol  ([1,4] shift of a group)

* * *

From CC(=[NH2+])C(N)=O
- CC(=N)C(=[NH2+])O: barrier 47 ± 2 kJ/mol  ([1,4] hydrogen shift)
- CC(=[NH2+])C(=N)O: barrier 220 ± 2 kJ/mol  ([1,3] hydrogen shift)
- CC=[NH2+].N=C=O: barrier 274 ± 2 kJ/mol  (loss of isocyanic acid)

* * *

From CC(=[NH2+])CC#N
- CC(=N)CC#[NH+]: barrier 168 ± 2 kJ/mol  ([1,5] hydrogen shift)
- C=C(N)CC#[NH+]: barrier 262 ± 2 kJ/mol  ([1,5] hydrogen shift)
- C/C(N)=C\C#[NH+]: barrier 302 ± 2 kJ/mol
- C=C=[N+]=C(C)N: barrier 315 ± 2 kJ/mol  ([1,3] shift of a group)
- C.N#CCC#[NH+]: barrier 445 ± 2 kJ/mol  (loss of methane)

* * *

From COCCC=[NH2+]
- COC1CC[NH2+]1: barrier 184 ± 2 kJ/mol
- C1C[NH2+]COC1: barrier 185 ± 2 kJ/mol
- C/[NH+]=C\CCO: barrier 293 ± 2 kJ/mol
- C1=[NH+]CC1.CO: barrier 304 ± 2 kJ/mol  (loss of methanol)
- C#[NH+].CCOC: barrier 369 ± 2 kJ/mol

* * *

From CC(=[NH2+])P(C)C
- CP1CC1(C)[NH3+]: barrier 307 ± 2 kJ/mol
- C=C([NH3+])P(C)C: barrier 335 ± 2 kJ/mol  ([1,3] hydrogen shift)
- C=PC.CC=[NH2+]: barrier 369 ± 2 kJ/mol
- CPCC(C)=[NH2+]: barrier 414 ± 2 kJ/mol

* * *

From NCCC(=[NH2+])CCO
- N=C(CC[NH3+])CCO: barrier 35 ± 2 kJ/mol  ([1,5] hydrogen shift)
- NC1(CCO)CC[NH2+]1: barrier 70 ± 2 kJ/mol  (ring closure (ring of 4))
- C=C([NH3+])CCN.C=O: barrier 232 ± 2 kJ/mol  (loss of formaldehyde)

* * *

From CCC(C)=[NH2+]
- C[C@H]1[NH2+][C@H]1C: barrier 252 ± 2 kJ/mol
- C=C.CC=[NH2+]: barrier 260 ± 1 kJ/mol  (loss of ethylene)
- CC1(C)C[NH2+]1: barrier 312 ± 1 kJ/mol
- CC1([NH3+])CC1: barrier 323 ± 2 kJ/mol
- C.CC=C=[NH2+]: barrier 332 ± 1 kJ/mol  (loss of methane)
- C=C([NH3+])CC: barrier 345 ± 2 kJ/mol  ([1,3] hydrogen shift)
- CC.CC#[NH+]: barrier 378 ± 1 kJ/mol  (loss of ethane)
- C.CCC#[NH+]: barrier 388 ± 1 kJ/mol  (loss of methane)
- C[CH+]C(C)=N.[H][H]: barrier 403 ± 1 kJ/mol  (loss of hydrogen)